Isomers, calculated energies in kcal/mol (gas phase, no zero-point energy; best shapes found; from a machine-learned potential, ±0.6 kcal/mol)

| isomer | energy |
|---|---|
| CC(=O)/C=C(\O)CN | 0.0 |
| CC(=O)CC(=O)CN | 2.7 |
| CCC(=O)C(=O)CN | 6.8 |
| C=CC(O)C(=O)CN | 20.9 |
| C[C@H]1O[C@@H]1C(=O)CN | 28.1 |
| C=CO/C=C(/O)CN | 37.0 |
| CC1O/C1=C(/O)CN | 48.6 |

| isomer | energy |
|---|---|
| C/C=C/NC1=NC(N)CC1=O | 0.0 |
| C/C=C/N=C1/NC(N)CC1=O | 7.1 |
| C/C=C/NC(=N)C(=O)CC=N | 16.7 |
| CC=C=NC1=C(O)CC(N)N1 | 33.5 |

| isomer | energy |
|---|---|
| C[C@H]1OC(=O)[C@@H](ON)N1O | 0.0 |
| C[C@H](O)N(O)[C@@H]1ONC1=O | 16.1 |
| CC(O)N(O)C(=C=O)ON | 37.9 |

| isomer | energy |
|---|---|
| CCC1=NCC1(Cl)CN | 0.0 |
| C=N/C(CN)=C(\Cl)CC | 4.3 |
| CC[C@]1(Cl)N2C[C@]21CN | 22.0 |